Computed activation energies (gas phase, no zero-point energy; closed-shell steps only; ±3 kJ/mol)

CO[C:2](C)([BH2:1])[CH2:3]C>>C/[O+]=[C:2](\C)[CH:3](C)[BH3-:1]
broken B1-C2, C3-H4; formed B1-C3, B1-H4
barrier 82 kJ/mol

CC[C:2](OC)([BH2:1])[CH3:3]>>CC[CH:2](OC)[CH2:3][BH2:1]
broken B1-C2, B1-H4, C3-H5; formed B1-C3, B1-H5, C2-H4
barrier 93 kJ/mol

CC[C:2](C)([BH2:1])[O:3][CH3:4]>>CC/[C:2](C)=[O+:3]\[BH2-:1][CH3:4]
broken B1-C2, O3-C4; formed B1-O3, B1-C4
barrier 204 kJ/mol

B[C:1](CC)([CH3:2])[O:3]C>>B[C:1](CC)=[CH2:2].C[OH:3]
broken C1-O3, C2-H4; formed O3-H4
barrier 263 kJ/mol


O=C(O)C[CH:3]1[CH2:1][S+:2]1[C-](Cl)Cl>>ClC(Cl)=[S:2].O=C(O)C[CH:3]=[CH2:1]
broken C1-S2, S2-C3
barrier 35 kJ/mol


CN(C)[C:2]1([O:1]C)C[CH2:3]C1=O>>C[N+](C)=[C:2]1C[CH:3]=C1[O-].C[OH:1]
broken O1-C2, C3-H4; formed O1-H4
barrier 231 kJ/mol

CO[C:1]1(N(C)C)[CH2:2][CH2:3][C:4]1=O>>CO[C:1](N(C)C)=[CH2:2].O=[C:4]=[CH2:3]
broken C1-C4, C2-C3
barrier 248 kJ/mol

CO[C:1]1([N:2](C)[CH3:3])CCC1=[O:4]>>CO[C:1]1=C([OH:4])CC1.C[N:2]=[CH2:3]
broken C1-N2, C3-H5; formed O4-H5
barrier 263 kJ/mol

COC1(N(C)C)C[CH2:1]C1=[O:2]>>COC1(N(C)C)C[CH:1]=C1[OH:2]
broken C1-H3; formed O2-H3
barrier 339 kJ/mol


CO[C@H:4](C=O)[O:3][C@:2](C)(F)C=[CH2:1]>>C/[C:2](F)=C/[CH3:1].CO[C:4](C=O)=[O:3]
broken C2-O3, C4-H5; formed C1-H5
barrier 193 kJ/mol

CO[C@H:4](C=O)[O:3][C@:2](C)(F)C=[CH2:1]>>C/[C:2](F)=C\[CH3:1].CO[C:4](C=O)=[O:3]
broken C2-O3, C4-H5; formed C1-H5
barrier 195 kJ/mol

CO[C@@H:3](C=[O:4])O[C@@](C)(F)[CH:2]=[CH2:1]>>CO[C:3]1=C[O:4][C@H:2]([CH3:1])[C@](C)(F)O1
broken C3-H5; formed C1-H5, C2-O4
barrier 216 kJ/mol

CO[C@H](O[C@@](C)(F)[CH:2]=[CH2:1])[CH:3]=O>>CO[C@@H]1O[C@@](C)(F)[CH2:2][CH2:1][C:3]1=O
broken C3-H4; formed C1-C3, C2-H4
barrier 237 kJ/mol

C=C[C@](C)(F)O[C@H:1]([CH:2]=[O:3])[O:4]C>>C=C[C@](C)(F)O[C@H:1]1[C:2][O:3]1.C[OH:4]
broken C1-O4, C2-H5; formed C1-O3, O4-H5
barrier 360 kJ/mol